Isomers, calculated energies in kJ/mol (gas phase, no zero-point energy; best shapes found; machine-learned potential, ±3 kJ/mol)

isomer,energy
[C-]#[N+][C@](F)(C#N)[C@H](C)N,0
C[C@H]1N[C@@]1(F)/C=N/C#N,22
CC1NC(NC#N)=C1F,60
CC(N)C(F)=C=NC#N,74